Loss of isocyanic acid, calculated reaction energy and barrier (gas phase, no zero-point energy; reactants and products apart; closed-shell steps only; machine-learned potential, ±3 kJ/mol)

(reaction energy, barrier; kJ/mol)
C=C(S)NN.N#COC(N)=O>>C/C(S)=N/N.N=C=O.N=C=O  -105  86
CSC1COC1.NCOC(N)=O>>CSC1COC1.N=C=O.NCO  108  204
C=C(COC)OC(N)=O>>COCC(C)=O.N=C=O  27  206
C=C(COC)OC(N)=O>>C=C(O)COC.N=C=O  67  221
CC(CNN)C(N)=O>>CCCNN.N=C=O  79  366
CC(C)(CCl)C(N)=O>>CC(C)CCl.N=C=O  68  367